Easiest reactions found, calculated (electronic energies, gas phase; products apart; closed-shell steps only; machine-learned potential, ±3 kJ/mol)

{
  "reactant": "CC(=O)/C=C(/C)CP(C)N",
  "reactions_kj_mol": [
    {
      "product": "CC(O)=C=C(C)CP(C)N",
      "reaction_energy": 114,
      "barrier": 305,
      "type": "[1,3] hydrogen shift"
    },
    {
      "product": "CC(=O)C=C(C)C.CP=N",
      "reaction_energy": 144,
      "barrier": 358
    },
    {
      "product": "C.CC(=O)/C=C(/C)CP=N",
      "reaction_energy": 133,
      "barrier": 382,
      "type": "loss of methane"
    }
  ]
}